Calculated reactions (gas phase, electronic energies; closed-shell steps only; machine-learned potential)

Start: CC(=O)C(F)CN=N
1. C[C@]1(O)NN=C[C@@H]1F; barrier 160 ± 3 kJ/mol
2. C[C@]1(O)N=NC[C@H]1F; barrier 173 ± 2 kJ/mol
3. C=C1ONNCC1F; barrier 223 ± 2 kJ/mol
4. C=C1ON(N)CC1F; barrier 241 ± 2 kJ/mol
5. C/C([O-])=C(\F)C[NH+]=N; barrier 245 ± 2 kJ/mol
6. CC(=O)/C=C/N=N.F; barrier 280 ± 2 kJ/mol
7. C=NNO/C(C)=C/F; barrier 297 ± 2 kJ/mol
8. C/C(O)=C(\F)CN=N; barrier 328 ± 2 kJ/mol
9. C.O=C1N=NCC1F; barrier 335 ± 2 kJ/mol

* * *

Start: C=CC/C=C\CP(=O)(OC)OC
1. C=CC/C=C\C=P(O)(OC)OC; barrier 267 ± 4 kJ/mol
2. C=C/C=C\C=C.CO[PH](=O)OC; barrier 305 ± 4 kJ/mol
3. C=C/C=C/CCP(=O)(OC)OC; barrier 358 ± 4 kJ/mol

* * *

Start: CSC/C=C/COO
1. CSC[C@H]1O[C@@H]1CO; barrier 194 ± 9 kJ/mol
2. CSCCC1COO1; barrier 281 ± 2 kJ/mol